Calculated relative energies of isomers, kJ/mol (gas phase, no zero-point energy; best shapes found; from a machine-learned potential)

OCCC1(O)CCCN1  0
OCC1(CO)CCCN1  19 ± 3
CCCN=C(CO)CO  84 ± 3
C=NC(CC)(CO)CO  96 ± 3

---

C[S+]1CC(c2ccc(Cl)cc2)O1  0
CS(=O)C[CH+]c1ccc(Cl)cc1  8 ± 4
CC1CS(=O)C2C=C(Cl)[CH+]C=C12  26 ± 4
C[S+]1OC1Cc1ccc(Cl)cc1  40 ± 4
C[S+]1C=CC2(C=CC(Cl)=CC2)O1  60 ± 4
CC(C[S+]=O)c1ccc(Cl)cc1  85 ± 9

---

CC1=CNC(=S)C1(C)Br  0
C/C(=C/N=C=S)C(C)Br  43 ± 3
CC1=CN=C(S)C1(C)Br  45 ± 3
CC1=C(Br)C(C)(S)N=C1  51 ± 3
CC1=C(S)N=CC1(C)Br  54 ± 3
CC1(C)C=NC(S)=C1Br  64 ± 3

---

N=C(O[C@H](Br)C=O)N1C[C@H]1O  0
N[C@]1(N2C[C@H]2O)OC=C(Br)O1  21 ± 3
N=C(O/C(Br)=C\O)N1CC1O  34 ± 3
[NH2+]=C(O/C=C(\[O-])Br)N1CC1O  45 ± 3

---

C[C@H]1C(=S)O[C@H]1Br  0
C=CC(=S)OCBr  16 ± 2
BrCOC1=CCS1  69 ± 2
C=C=C(S)OCBr  140 ± 2

---

FC1(F)OCC1=S  0
FC1(F)OC12CS2  55 ± 2
F[C@]12CO[C@@]1(F)S2  102 ± 2
FSC1=C(F)OC1  109 ± 2
FC1(F)[O+]=CC1[S-]  219 ± 9